Isomers, calculated energies in kcal/mol (gas phase, electronic energies; best shapes found; ±0.5 kcal/mol)

S=C1OCCC1(Cl)Br  0.0
S=C1OCC1(Cl)CBr  11.9
O=CCC(Cl)(Br)C=S  13.9

C=C1C(C)=N[C@H]2C[C@@H]12  0.0
C=C1[C@H]2C=N[C@]1(C)C2  22.7
C=C1N2C=CCC12C  23.8

C=CC1C(C)S1=O  0.0
C=C[C@H]1SO[C@@H]1C  4.8
C=COS/C=C/C  5.8

CCC1=C(C)C(=O)CC1C  0.0
CCC1=C(C)C(O)=CC1C  15.1
CCC1C(C)=CC(O)=C1C  16.2
CCC1(C)C=CC(O)=C1C  17.3